Calculated relative energies of isomers, kcal/mol (gas phase, no zero-point energy; best shapes found; machine-learned potential)

| isomer | energy |
|---|---|
| CCCC(=N)PC(N)=S | 0 |
| CCC/C(N)=P\C(=N)S | 13 ± 1 |
| CCCC(=N)PC(=N)S | 16 ± 1 |
| CCCC(=[NH2+])PC(=N)[S-] | 19 ± 1 |

| isomer | energy |
|---|---|
| N#C/C(S)=C(/Cl)C=O | 0 |
| N=CC1=C(Cl)C(=O)S1 | 8 ± 1 |
| N=CC(=S)C(Cl)=C=O | 16 ± 1 |
| N=CC(=O)C(Cl)=C=S | 18 ± 1 |
| N=C1S/C1=C(\Cl)C=O | 24 ± 1 |
| N=C=C(S)C(Cl)=C=O | 32 ± 1 |

| isomer | energy |
|---|---|
| [O-]CC1CCC1 | 0 |
| [CH-]1CCCOC1 | 17 ± 2 |
| [CH2-]C1CCOC1 | 19 ± 2 |
| OCC1[CH-]CC1 | 22 ± 1 |
| OC[C-]1CCC1 | 24 ± 1 |
| [CH2-]CC1COC1 | 39 ± 2 |

| isomer | energy |
|---|---|
| O=C([SiH2]Br)C(O)F | 0 |
| O[C@@]1([SiH2]Br)O[C@@H]1F | 16 ± 1 |
| O/C(=[SiH]\Br)C(O)F | 26 ± 1 |

| isomer | energy |
|---|---|
| S/N=C1\CCC=CO1 | 0 |
| O=CCCCC#[N+][S-] | 9 ± 2 |
| OC1(N=S)C=CCC1 | 15 ± 2 |
| S=N[C@@]12CCC[C@@H]1O2 | 27 ± 2 |
| [S-]/N=C1\CCCC=[O+]1 | 39 ± 2 |

| isomer | energy |
|---|---|
| COC1CCC(=N)C1=O | 0 |
| CCC(OC)C(=O)C#N | 5 ± 1 |
| CC/C(OC)=C(\O)C#N | 9 ± 1 |